Computed reactions and their energies (gas phase, no zero-point energy; products apart; closed-shell steps only; machine-learned potential, ±3 kJ/mol)

{
  "reactant": "C=CC/C(C)=C(/C)C1(O)CC1",
  "reactions_kj_mol": [
    {
      "product": "C/C=C/C(C)=C(/C)C1(O)CC1",
      "reaction_energy": -23,
      "type": "[1,3] hydrogen shift"
    }
  ]
}

{
  "reactant": "C=C=NC(C)(O)OC=N",
  "reactions_kj_mol": [
    {
      "product": "C=C=NC(C)=O.NC=O",
      "reaction_energy": -28
    },
    {
      "product": "C=C(/N=C(\\C)O)NC=O",
      "reaction_energy": -134,
      "type": "[3,3] sigmatropic shift"
    },
    {
      "product": "CC#N.CC(=O)OC=N",
      "reaction_energy": -104
    },
    {
      "product": "C=C(O)OC=N.CC#N",
      "reaction_energy": 4
    }
  ]
}

{
  "reactant": "NCC(N)N(N)CCC(=O)F",
  "reactions_kj_mol": [
    {
      "product": "NCC(N)[NH+](N)C/C=C(\\[O-])F",
      "reaction_energy": 93,
      "type": "[1,3] hydrogen shift"
    },
    {
      "product": "N.NCC(N)/N=C/CC(=O)F",
      "reaction_energy": -47,
      "type": "loss of ammonia"
    },
    {
      "product": "NCC(N)N(N)CCF.[C-]#[O+]",
      "reaction_energy": 90,
      "type": "loss of carbon monoxide"
    }
  ]
}